Computed reactions and their energies (gas phase, no zero-point energy; reactants and products apart; closed-shell steps only)

C([NH2:1])[C:2]1=[C:3]=NPS1>>C1[NH:1][C:2]12SPN=[CH:3]2
broken N1–H4; formed N1–C2, C3–H4
ΔE -40 ± 2 kcal/mol

NC[C:1]1=C=N[PH:2]S1>>NC[CH:1]1[C]N=[P:2]S1
broken P2–H3; formed C1–H3
ΔE -11 ± 2 kcal/mol

CCC(=O)CC[N:1]([CH3:2])[NH2:3]>>CCC(=O)CC[N:1]=[CH2:2].[NH3:3]
broken N1–N3, C2–H4; formed N3–H4
ΔE -9 ± 1 kcal/mol

CN(CC[C:2](=O)[CH2:1]C)[NH2:3]>>CN1CC[C:2](=O)[NH:3]1.C[CH3:1]
broken C1–C2, N3–H4; formed C1–H4, C2–N3
ΔE -3 ± 1 kcal/mol

CN(N)CC[C:3](=O)[CH2:2][CH3:1]>>CN(N)CC[CH:3]=O.[CH2:1]=[CH2:2]
broken C1–H4, C2–C3; formed C3–H4
ΔE +35 ± 1 kcal/mol

C[C:1]#C[O:2][CH2:3]C(N)[N:4]=[S:5]>>C[C:1](=C=[O:2])[S:5][N:4]1C(N)[CH2:3]1
broken O2–C3; formed C1–S5, C3–N4
ΔE -37 ± 2 kcal/mol

C[C:1]#C[O:2][CH2:3][CH:4](N)N=S>>C[CH:1]=C=[O:2].N[C:4](N=S)=[CH2:3]
broken O2–C3, C4–H5; formed C1–H5
ΔE -18 ± 2 kcal/mol

CC#COC[CH:1](N)N=[S:2]>>CC#COC/[C:1](N)=N\[SH:2]
broken C1–H3; formed S2–H3
ΔE -25 ± 2 kcal/mol

C=C1C(=S)[S:1][C:2]1(C)[CH3:3]>>C=C(C(=S)[SH:1])[C:2](C)=[CH2:3]
broken S1–C2, C3–H4; formed S1–H4
ΔE +11 ± 1 kcal/mol

C=[C:1]1[C:2](=S)[S:3][C:4]1(C)C>>C=[C:1]=[C:4](C)C.S=[C:2]=[S:3]
broken C1–C2, S3–C4
ΔE +18 ± 1 kcal/mol

C=C1C(=S)[S:1][C:2]1(C)[CH3:3]>>C=C1C(=S)[S:1][CH2:3][CH:2]1C
broken S1–C2, C3–H4; formed S1–C3, C2–H4
ΔE -11 ± 1 kcal/mol

O[P:1]1[CH2:2][B:3]1C1(F)CC1>>O/[P:1]=[CH:2]/[BH:3]C1(F)CC1
broken P1–B3, C2–H4; formed B3–H4
ΔE -18 ± 1 kcal/mol

O[P:1]1C[B:2]1[C:3]1([F:4])CC1>>O[P:1]1C[B:2]([F:4])[C:3]12CC2
broken P1–B2, C3–F4; formed P1–C3, B2–F4
ΔE -66 ± 1 kcal/mol

CC[C@@H](O)P(C)[Si@H:1](F)[CH2:2][OH:3]>>CC[C@@H](O)P(C)[Si@@:1](F)([CH3:2])[OH:3]
broken Si1–H4, C2–O3; formed Si1–O3, C2–H4
ΔE -56 ± 1 kcal/mol

CP([Si@H](F)CO)[C@@H:2]([CH2:1]C)[OH:3]>>CP([SiH](F)CO)/[CH:2]=[CH:1]\C.[OH2:3]
broken C1–H4, C2–O3; formed O3–H4
ΔE +12 ± 1 kcal/mol

CP([Si@@H](F)CO)[C@H:2]([CH2:1]C)[OH:3]>>CP([SiH](F)CO)[CH:2]=[O:3].C[CH3:1]
broken C1–C2, O3–H4; formed C1–H4
ΔE +14 ± 1 kcal/mol

BCC1C[C:1]1=[CH2:2].NC1=[CH:3][N:4]1S>>BC[C@H]1C[C@@:1]12[CH2:2][C@@H:3]2/C(N)=[N:4]/S
broken C3–N4; formed C1–C3, C2–C3
ΔE -86 ± 1 kcal/mol

CC1([CH:1]=[O:2])CN1.CC1([SH:3])CCS1>>C[C@]1([C@H:1]([OH:2])[S:3][C@@]2(C)CCS2)CN1
broken S3–H4; formed C1–S3, O2–H4
ΔE -13 ± 1 kcal/mol

CC1(C=O)[CH2:1][NH:2]1.C[C:3]1(S)CC[S:4]1>>C[C@]1(C=O)[CH2:1][C@@:3](C)(S)CC[S:4][NH:2]1
broken C1–N2, C3–S4; formed C1–C3, N2–S4
ΔE -36 ± 1 kcal/mol